Loss of ethanol, calculated reaction energy and barrier (gas phase, electronic energies; products apart, ions in contact; closed-shell steps only; from a machine-learned potential, ±2 kJ/mol)

reaction energy, barrier in kJ/mol
C=C(CCN)OCC>>C=C=CCN.CCO  +145  351
CCOC(C)(Cl)[SiH2]CC>>C=C(Cl)[SiH2]CC.CCO  +74  294
COC/[O+]=C/CCO>>C1=[O+]COC1.CCO  +33  235
C/C=N/COCC>>C=CN=C.CCO  +88  312